Easiest reactions found, calculated (gas phase, no zero-point energy; reactants and products apart; closed-shell steps only)

Reactions of CC[C@H](Cl)[C@@H](S)PBr

| product | reaction energy (kJ/mol) | barrier (kJ/mol) | kind |
|---|---|---|---|
| Br.CC[C@H]1S[C@H]1PCl | 71 ± 3 | 177 ± 2 | loss of hydrogen bromide |
| CCC(Cl)/C=P\Br.S | 70 ± 2 | 225 ± 2 | loss of hydrogen sulfide |
| C/C=C/C(S)PBr.Cl | 78 ± 2 | 231 ± 2 | loss of hydrogen chloride |
| C/C=C\C(S)PBr.Cl | 76 ± 2 | 250 ± 2 | loss of hydrogen chloride |

Reactions of NC(=S)SSS

| product | reaction energy (kJ/mol) | barrier (kJ/mol) | kind |
|---|---|---|---|
| N=C(S)SSS | 54 ± 2 | 171 ± 2 | [1,3] hydrogen shift |
| N=C=S.S=[SH]S | 184 ± 2 | 204 ± 2 |  |
| N=C=S.SSS | 83 ± 2 | 235 ± 2 |  |

Reactions of C=C1O[C@]2(OC)NOC[C@H]12

| product | reaction energy (kJ/mol) | barrier (kJ/mol) | kind |
|---|---|---|---|
| C=C(CC=O)OC(=N)OC | -186 ± 3 | 248 ± 3 |  |
| COC1=C(C(C)=O)CON1 | -58 ± 3 | 269 ± 3 |  |

Reactions of C#CSCC(N)S

| product | reaction energy (kJ/mol) | barrier (kJ/mol) | kind |
|---|---|---|---|
| C#CSCC([NH3+])[S-] | 69 ± 2 | 137 ± 2 | [1,3] hydrogen shift |
| C=C(N)S.C=C=S | 13 ± 2 | 164 ± 2 |  |
| NC1CS[C]CS1 | 28 ± 2 | 174 ± 2 |  |
| C#CSCC=N.S | 72 ± 2 | 195 ± 2 | loss of hydrogen sulfide |
| C#CS/C=C/N.S | 83 ± 2 | 218 ± 2 | loss of hydrogen sulfide |
| C=C1SCC(N)S1 | -158 ± 2 | 246 ± 9 |  |
| SC1CS[C]CN1 | 56 ± 2 | 283 ± 9 |  |

Reactions of N=CC1=C(N)C1.NC(P)C(=O)F

| product | reaction energy (kJ/mol) | barrier (kJ/mol) | kind |
|---|---|---|---|
| N[C@H](P)[C@@]1(F)NC=C2C[C@]2(N)O1 | -36 ± 4 | 111 ± 4 | [4+2] cycloaddition |
| N=C[C@]1(P[C@H](N)C(=O)F)C[C@@H]1N | -173 ± 4 | 153 ± 9 | addition |
| N=CC1=C(N[C@](O)(F)[C@@H](N)P)C1 | -17 ± 4 | 188 ± 4 | addition |

Reactions of C#C/N=C(\N=C(\C)N)C(=N)N

| product | reaction energy (kJ/mol) | barrier (kJ/mol) | kind |
|---|---|---|---|
| CC1(N)C=C=NC(C(=N)N)=N1 | 68 ± 3 | 106 ± 3 | ring closure (ring of 6) |

Reactions of CCC(C)C#CCN(N)CC

| product | reaction energy (kJ/mol) | barrier (kJ/mol) | kind |
|---|---|---|---|
| CCC(C)/C(N)=C1\CN1CC | -66 ± 3 | 321 ± 9 |  |

Reactions of C/C(CCl)=C(/C=S)ON

| product | reaction energy (kJ/mol) | barrier (kJ/mol) | kind |
|---|---|---|---|
| CC(=C\Cl)/C(=C\S)ON | 7 ± 3 | 113 ± 3 | [1,5] hydrogen shift |
| C=C(C)/C(=C\SCl)ON | 14 ± 3 | 150 ± 3 | [1,5] shift of a group |
| C=C(CCl)/C(=C/S)ON | 9 ± 3 | 265 ± 3 | [1,5] hydrogen shift |

Reactions of CCC1=NC(Br)CC(=O)C1=S

| product | reaction energy (kJ/mol) | barrier (kJ/mol) | kind |
|---|---|---|---|
| CCC1=C(SBr)C(=O)CC=N1 | -24 ± 3 | 139 ± 3 | [1,5] shift of a group |
| Br.C/C=C1\N=CCC(=O)C1=S | 69 ± 3 | 196 ± 3 | loss of hydrogen bromide |
| C/C=C1/[N-]C(Br)CC(=O)C1=[SH+] | 147 ± 9 | 214 ± 9 | [1,4] hydrogen shift |
| CCC1=C(S)C(=O)CC(Br)=N1 | -51 ± 3 | 231 ± 3 | [1,5] hydrogen shift |
| [O-]C1=C2[SH+]CCC2=NC(Br)C1 | 57 ± 3 | 255 ± 3 |  |
| C/C=C1\NC(Br)CC(=O)C1=S | -3 ± 3 | 297 ± 3 | [1,3] hydrogen shift |
| C=C=O.CCC(=C=S)/N=C\Br | 201 ± 3 | 301 ± 3 | retro-[4+2] cycloaddition |

Reactions of C=CCC1(C(=O)S)CCNC1

| product | reaction energy (kJ/mol) | barrier (kJ/mol) | kind |
|---|---|---|---|
| C=CCC1(C(O)=S)CCNC1 | 9 ± 3 | 126 ± 3 | [1,3] hydrogen shift |
| C=CCO/C(S)=C1\CCNC1 | 120 ± 3 | 229 ± 3 | [3,3] sigmatropic shift |
| S=C1OCCCC12CCNC2 | -8 ± 3 | 231 ± 3 |  |
| C=CCC1=CNCC1.O=CS | 107 ± 3 | 258 ± 3 |  |
| C=CC.O=C(S)C1=CCNC1 | 94 ± 3 | 259 ± 3 | loss of propene |
| O[C@]1(S)CC=C[C@@]12CCNC2 | 11 ± 3 | 287 ± 3 |  |
| C=CCC1CCNC1.O=C=S | -17 ± 3 | 305 ± 3 |  |
| O=C(S)C12CCCN(CC1)C2 | -59 ± 3 | 406 ± 3 |  |

Reactions of CCC1(O)CCNC1

| product | reaction energy (kJ/mol) | barrier (kJ/mol) | kind |
|---|---|---|---|
| CCC1=CCNC1.O | 63 ± 2 | 287 ± 2 | loss of water |
| CCC1=CNCC1.O | 48 ± 2 | 308 ± 2 | loss of water |
| CCC(=O)CCNC | 21 ± 2 | 356 ± 2 |  |
| CC.O=C1CCNC1 | 49 ± 2 | 391 ± 2 | loss of ethane |
| C=NCC(C)(O)CC | 45 ± 2 | 462 ± 2 |  |

Reactions of C=C(BC)C(N)NCO

| product | reaction energy (kJ/mol) | barrier (kJ/mol) | kind |
|---|---|---|---|
| C=C(BC)C(N)N.C=O | 73 ± 3 | 173 ± 3 | loss of formaldehyde |
| CB[C@H]1COCN[C@@H]1N | -44 ± 3 | 219 ± 3 |  |
| C=NC(N)C(=C)BC.O | 48 ± 3 | 220 ± 3 | loss of water |
| CB[C@H]1COCN[C@H]1N | -39 ± 3 | 222 ± 3 |  |
| C=C(/C=N/CO)[BH-](C)[NH3+] | -47 ± 3 | 226 ± 3 |  |